[4+2] cycloaddition: 9 computed examples (electronic energies, gas phase; relative to separate molecules; ±0.8 kcal/mol)

barrier in kcal/mol
N#CN(S)C#N.S=C1CC=C1S>>N#CN(S)C1=NC2CC(=C2S)S1  25.4
C=C=C(C)C=C.CC(=S)OCS>>C=C1C(C)=CCSC1(C)OCS  20.7
C=C/C=C(/O)F.C=CC(=C)OCl>>O/C(F)=C/C1CC=C(OCl)CC1  25.1
C=C(C)c1nnon1.C=C(CC)N=O>>CCC1=NOCC(C)(c2nnon2)C1  19.0
C=CC(=C)NC.CNC=S>>CNC1=CCSC(NC)C1  24.6
C=C(Br)C(N)=O.CC(=S)C(O)Cl>>C[C@]1([C@H](O)Cl)OC(N)=C(Br)CS1  13.8
O=C(F)/N=C/F.S=c1ocno1>>FC1=N[C@H](F)S[C@]2(OC=NO2)O1  16.9
C=C(CN)NP.O=C=C1C2=CC12>>NC[C@]1(NP)CC(=O)C2=C3[C@@H]2[C@H]31  19.5
C=C(C)c1nnon1.C=C(CC)N=O>>CCC1=NOC(C)(c2nnon2)CC1  15.6